Computed reactions, easiest found (gas phase, electronic energies; products apart; ±0.5 kcal/mol)

# C=CCS(=O)(=O)Cl

| product | barrier (kcal/mol) | reaction energy (kcal/mol) |
|---|---|---|
| C=CCCl.O=S=O | 39.3 | +2.1 |
| C=CC=S(=O)(O)Cl | 66.4 | +40.1 |
| C=C=C.O=S(O)Cl | 70.4 | +33.4 |
| C/C=C/S(=O)(=O)Cl | 81.7 | -0.6 |
| C/C=C\S(=O)(=O)Cl | 84.1 | +2.0 |
| C=CC(Cl)[SH](=O)=O | 87.7 | +16.6 |